Isomers by computed energy, kcal/mol (gas phase, no zero-point energy; best shapes found; ±0.7 kcal/mol)

C[C@@]1(N)CCC(=S)[C@H]([SiH3])O1 < CCC(=S)C([SiH3])OC(C)=N < CC(=N)CCC(=S)C(O)[SiH3]
0.0, 8.3, 9.8